Calculated reactions, lowest barriers found (gas phase, no zero-point energy; products apart; closed-shell steps only; ±3 kJ/mol)

**CC1=NC2C=C2O1**
* CC#N.O=C1C=C1, activation energy 56 kJ/mol, ΔE -95 kJ/mol


**CO[C@H](CO)N(O)[C@@H](C)F**
* COC(CO)/N=C(/C)F.O, activation energy 279 kJ/mol, ΔE -134 kJ/mol
* CC(F)N(C)O.O=CCO, activation energy 303 kJ/mol, ΔE +21 kJ/mol
* CO[C@H](O)CN(O)[C@@H](C)F, activation energy 389 kJ/mol, ΔE -25 kJ/mol
* C=O.COCN(O)C(C)F, activation energy 410 kJ/mol, ΔE +86 kJ/mol


**C[C@H](S)[C@H](O)CC#N**
* C[C@@H]1SC(=N)C[C@H]1O, activation energy 260 kJ/mol, ΔE -22 kJ/mol
* C/C(S)=C/CC#N.O, activation energy 314 kJ/mol, ΔE +55 kJ/mol
* C[C@H](S)[C@H](O)C=C=N, activation energy 323 kJ/mol, ΔE +115 kJ/mol
* C=CC(O)CC#N.S, activation energy 323 kJ/mol, ΔE +100 kJ/mol
* N=C1C[C@H](S)[C@H](O)C1, activation energy 406 kJ/mol, ΔE +6 kJ/mol


**C[C@H]1C[C@H]2CO[C@]1(N=C=O)O2**
* CC1=C(N=C=O)OCC(O)C1, activation energy 259 kJ/mol, ΔE +14 kJ/mol
* C=CCC1CO/C(=N\C=O)O1, activation energy 284 kJ/mol, ΔE +85 kJ/mol
* C[C@H]1C=CCO[C@@]1(O)N=C=O, activation energy 314 kJ/mol, ΔE +4 kJ/mol
* C[C@H]1C[C@@H](C=O)O/C1=N\C=O, activation energy 343 kJ/mol, ΔE +36 kJ/mol